Loss of hydrogen chloride: 6 computed examples (gas phase, no zero-point energy; products apart; closed-shell steps only; from a machine-learned potential, ±0.7 kcal/mol)

(reaction energy; kcal/mol)
C/C(Cl)=C1\OCCCC1(F)F → C=C=C1OCCCC1(F)F.Cl: 30.7
CC/C=C1/CCC(Cl)C1 → CCC=C1CC=CC1.Cl: 18.9
CC(CO)C(=S)C(=O)Cl → CC1COC(=O)C1=S.Cl: -4.9
C[C@@](C[SiH3])(OC(=N)Cl)[C@H](O)Cl → CC(C=O)(C[SiH3])OC(=N)Cl.Cl: 10.4
C[C@@H](Cl)C(=O)[C@@H](F)C(C)(C)S → C=CC(=O)C(F)C(C)(C)S.Cl: 17.2
CC(C)=C(S)CCl → C=C(C)C(=C)S.Cl: 16.7